Calculated relative energies of isomers, kcal/mol (electronic energies, gas phase; best shapes found)

CCNCN(C)C=O < CN1CNCCC1O < CN1CNCC1CO < CNCNCCC=O < C=NCCC(O)NC < C=NCN(C)C(C)O < [CH2-][NH+]1CNCCC1O < CN1C[NH2+]C[CH-]C1O
0.0, 5.3 ± 0.6, 14.4 ± 0.6, 17.4 ± 0.6, 19.4 ± 0.6, 23.2 ± 0.6, 62.1 ± 0.6, 74.6 ± 0.6

---

NC(=O)CC(F)=C=CO < C=C(N)OC(F)=C=CO < N/C(CO)=C(\O)C#CF < N=C(CO)C(O)C#CF < N[C@@]12COC(F)=C1[C@@H]2O < N[C@@]1([C@@H](O)C#CF)CO1
0.0, 33.8 ± 0.6, 41.3 ± 0.6, 45.5 ± 0.6, 47.9 ± 0.6, 56.1 ± 0.6

---

CCC(C)(/N=C/[SiH3])C(=O)S < CCC(C)(/N=C/[SiH3])C(O)=S < CCC(C)(/[NH+]=C/[SiH3])C(=O)[S-] < CC[C@@]1(C)[C@H](S)O[C@H]2[SiH2]N21
0.0, 5.1 ± 0.7, 9.3 ± 0.7, 13.0 ± 0.7

---

C/C(O)=C\C(=N)C=S < CC(O)=C=C(N)C=S < CC(=O)C#CC(N)S < CC(O)C#CNC=S < C=C(O)C#CC(N)S < CC(O)=C=C1NC1S < CC(O)=C=C([NH-])C=[SH+]
0.0, 12.6 ± 0.6, 16.5 ± 0.6, 20.9 ± 0.6, 26.5 ± 0.6, 44.5 ± 0.6, 64.1 ± 2.1

---

C=N/C=C1\CCCN1 < C=NC1C=NCCC1 < C=N/C=C(\CC)N=C < C=NC1CN=C1CC < C=NC1(CC)C=NC1 < CCC1(/C=N/C)C=N1
0.0, 1.8 ± 0.6, 16.1 ± 0.6, 20.9 ± 0.6, 25.1 ± 0.6, 32.1 ± 0.6

---

C/C(O)=C(\Cl)C(N)=O < CC(=O)/C(Cl)=C(\N)O < C/C(O)=C(\Cl)C(=N)O < C=C(O)/C(Cl)=C(\N)O < C=C([OH2+])/C(Cl)=C(/[NH-])O
0.0, 9.7 ± 0.6, 18.3 ± 0.6, 30.2 ± 0.6, 87.2 ± 0.6

---

CC(=O)CF < CC(F)C=O < C=C(F)CO < CC1(F)CO1
0.0, 3.5 ± 0.3, 14.2 ± 0.3, 17.1 ± 0.3

---

C[C@H](CC=O)[C@@H](C)Cl < CC[C@@H](C=O)[C@@H](C)Cl < C[C@@H](Cl)[C@H]1CCOC1 < C=C(CCO)C(C)Cl < C=C[C@@H](CO)[C@@H](C)Cl
0.0, 2.7 ± 0.6, 4.7 ± 0.6, 13.6 ± 0.6, 14.6 ± 0.6

---

C/C(Cl)=C1/CC[SiH](Br)O1 < C[C@@]1(Cl)C(=O)CC[Si@H]1Br < C[C@@]1(Cl)C(O)=CC[Si@H]1Br
0.0, 15.9 ± 0.6, 23.3 ± 0.6

---

C[C@@H]1[C@@H](C)N=CO[C@@]1(C)N < C[C@@H]1[C@H]2CN2CO[C@@]1(C)N < CC(=N)[C@H](C)[C@H]1CN1CO < CCC1CN1COC(C)=N
0.0, 29.8 ± 0.7, 37.5 ± 0.7, 37.7 ± 0.7